[R]COC(=N)CP(C)C: computed barriers against R (gas phase, electronic energies; products apart; closed-shell steps only; lowest routes found; from a machine-learned potential, ±3 kJ/mol)

R = bromo: CP(C)CC(=N)OCBr → CP(C)C.N#COCBr

| R | barrier (kJ/mol) | reaction energy (kJ/mol) |
|---|---|---|
| dimethylamino | 441 | 95 |
| formyl | 455 | 132 |
| cyclopropyl | 441 | 104 |
| bromo | 457 | 127 |
| cyanomethyl | 451 | 129 |